Calculated reactions and barriers (gas phase, no zero-point energy; products apart; machine-learned potential)

reactant: O=C[C@@]12C[O:1][C@@H:2](O1)[C@@H:3]2[OH:4]
product: O=CC(C[OH:1])(O[CH:2])[CH:3]=[O:4]
bonds: broken O1–C2, C2–C3, O4–H5; formed O1–H5
barrier: 51.9 ± 0.4 kcal/mol
reaction energy: +48.2 ± 0.4 kcal/mol

reactant: O=C[C@@:1]12CO[C@@H](O1)[C@@H:2]2[OH:3]
product: O=C[C@H:1]1CO[C@H]([CH:2]=[O:3])O1
bonds: broken C1–C2, O3–H4; formed C1–H4
barrier: 78.5 ± 0.4 kcal/mol
reaction energy: -12.9 ± 0.4 kcal/mol

reactant: O=Cc1cc([SH:2])[n:1]o1
product: O=Cc1cc(=[S:2])[nH:1]o1
bonds: broken S2–H3; formed N1–H3
barrier: 41.4 ± 0.6 kcal/mol
reaction energy: +9.6 ± 0.6 kcal/mol

reactant: O=[CH:2][c:1]1cc(S)no1
product: Sc1c[cH:1]on1.[O+]#[C-:2]
bonds: broken C1–C2, C2–H3; formed C1–H3
barrier: 87.2 ± 0.6 kcal/mol
reaction energy: +0.5 ± 0.6 kcal/mol

reactant: C(c1cc([SH:2])no1)=[O:1]
product: C(c1cc([S-:2])no1)=[OH+:1]
bonds: broken S2–H3; formed O1–H3
barrier: 101.7 ± 0.6 kcal/mol
reaction energy: +47.1 ± 2.1 kcal/mol